Lowest calculated barriers found (gas phase, no zero-point energy; reactants and products apart)

Start: C=CC(=C)C.OCC1=CC1
* CC1=CC[C@@H]2C[C@]2(CO)C1, activation energy 15.6 ± 0.4 kcal/mol   reaction energy -70.1 ± 0.4 kcal/mol  ([4+2] cycloaddition)


Start: C=NC(=S)C(CS)S[SiH3]
* C/N=C1\S[SiH2]SC1CS, activation energy 31.1 ± 0.7 kcal/mol   reaction energy -41.0 ± 0.6 kcal/mol
* C=N[C@@]1(S)SC[C@@H]1S[SiH3], activation energy 38.6 ± 0.6 kcal/mol   reaction energy +3.4 ± 0.6 kcal/mol
* C=[N+]([SiH2][S-])/C(S)=C/CS, activation energy 39.9 ± 0.7 kcal/mol   reaction energy -5.0 ± 0.7 kcal/mol
* C/N=C1/SC1(CS)S[SiH3], activation energy 55.0 ± 0.7 kcal/mol   reaction energy +9.7 ± 0.7 kcal/mol
* C=N/C(S)=C(\CS)S[SiH3], activation energy 62.9 ± 0.7 kcal/mol   reaction energy +4.0 ± 0.6 kcal/mol  ([1,3] hydrogen shift)
* C=NC(=S)CS[SiH3].C=S, activation energy 93.3 ± 0.7 kcal/mol   reaction energy +29.7 ± 0.6 kcal/mol


Start: COC1=CC1.S
* [CH2-]/C(=C/[SH2+])OC, activation energy 30.0 ± 0.4 kcal/mol   reaction energy +0.8 ± 0.4 kcal/mol
* COC1(S)CC1, activation energy 30.7 ± 0.5 kcal/mol   reaction energy -46.0 ± 0.4 kcal/mol  (addition)
* C=C(CS)OC, activation energy 34.5 ± 2.0 kcal/mol   reaction energy -56.4 ± 0.4 kcal/mol